[1,4] hydrogen shift: 6 computed examples (electronic energies, gas phase; closed-shell steps only; from a machine-learned potential)

barrier, reaction energy in kJ/mol
O=NC(Br)=C=C(Br)CS | O=[N+]=C(Br)/C=C(\Br)C[S-] | 130 ± 9 | +38 ± 9
CCN/C(=C(\O)C=O)P(C)C | CC/[NH+]=C(/C([O-])=C/O)P(C)C | 70 ± 3 | +59 ± 3
C=C/C(S)=C/OC | C/C=C([S-])/C=[O+]/C | 179 ± 2 | +107 ± 9
CC(=C=N)O[SiH3] | C[C-](C=N)[O+]=[SiH2] | 153 ± 2 | +109 ± 9
CN1CCOC1=C=O | C[N+]1=CCO/C1=C/[O-] | 205 ± 2 | +2 ± 2
CNC#CC#CN=O | CN=C=C=CC#[N+][O-] | 240 ± 2 | -73 ± 2